Easiest reactions found, calculated (gas phase, no zero-point energy; products apart; machine-learned potential, ±0.5 kcal/mol)

From BOC(N)=C(C)C
1. [BH3-]OC(=[NH2+])C(=C)C; barrier 40.7 kcal/mol; energy change +13.9 kcal/mol  ([1,5] hydrogen shift)
2. BO.CC(C)=C=N; barrier 59.8 kcal/mol; energy change +21.0 kcal/mol